Lowest calculated barriers found (electronic energies, gas phase; products apart; from a machine-learned potential)

Reactant: C=CC(=O)N(C)OC
Product: C=C/C(O)=N\C.C=O
Reaction energy: -12.0 ± 0.6 kcal/mol
Barrier: 50.8 ± 0.6 kcal/mol

Reactant: C=CC(=O)N(C)OC
Product: C=C/C(O)=N/C.C=O
Reaction energy: -11.3 ± 0.6 kcal/mol
Barrier: 51.3 ± 0.6 kcal/mol

Reactant: C=CC(=O)N(C)OC
Product: C=CC(=O)N=C.CO
Reaction energy: -10.4 ± 0.6 kcal/mol
Barrier: 65.0 ± 0.6 kcal/mol

Reactant: C=CC(=O)N(C)OC
Product: C=C=C(O)N(C)OC
Reaction energy: +37.6 ± 0.6 kcal/mol
Barrier: 70.4 ± 0.6 kcal/mol

---

Reactant: C=C(C)C(C)N(C)CBr
Product: C/N=C/Br.CC=C(C)C
Reaction energy: +19.3 ± 0.6 kcal/mol
Barrier: 54.1 ± 0.7 kcal/mol

Reactant: C=C(C)C(C)N(C)CBr
Product: C=NCBr.CC=C(C)C
Reaction energy: +19.1 ± 0.6 kcal/mol
Barrier: 61.8 ± 0.7 kcal/mol

Reactant: C=C(C)C(C)N(C)CBr
Product: C=NC(C)C(=C)C.CBr
Reaction energy: +20.8 ± 0.6 kcal/mol
Barrier: 78.1 ± 0.7 kcal/mol

Reactant: C=C(C)C(C)N(C)CBr
Product: C=C(C)/C(C)=N/C.CBr
Reaction energy: +15.3 ± 0.6 kcal/mol
Barrier: 92.2 ± 2.1 kcal/mol

Reactant: C=C(C)C(C)N(C)CBr
Product: CNC(C)/C(C)=C\CBr
Reaction energy: +1.6 ± 0.6 kcal/mol
Barrier: 113.3 ± 0.6 kcal/mol